Computed reactions and their energies (gas phase, no zero-point energy; reactants and products apart; closed-shell steps only; from a machine-learned potential, ±3 kJ/mol)

**C/C=C\C(C)F.N=CCO[C-]1C2O[S+]12**
  C=C[C@@H]([C@@H](C)F)[C@H](N)CO[C-]1C2O[S+]12   ΔE = -73 kJ/mol
  CC[C@H](N/C=C/O[C-]1C2O[S+]12)[C@H](C)F   ΔE = -70 kJ/mol
  C[C@@H](C[C@H](C)F)/N=C/CO[C-]1C2O[S+]12   ΔE = -90 kJ/mol
  C/C=C\C(C)F.N/C=C/O[C-]1C2O[S+]12   ΔE = 13 kJ/mol


**C=C1CNCC(=C=S)S1**
  S=C1CNCC#CSC1   ΔE = 93 kJ/mol
  C=[NH+]CC(=C)SC#C[S-]   ΔE = 172 kJ/mol
  CC(=S)CNC=C=C=S   ΔE = 40 kJ/mol
  S=C1C[C@]23CNC[C@]12S3   ΔE = 19 kJ/mol
  CC12CN1CC(=C=S)S2   ΔE = 31 kJ/mol


**C=C1[SiH2]C1O.C=C=CCCl**
  C=C(/C=C/Cl)C[C@H]1[SiH2][C@H]1O   ΔE = -195 kJ/mol
  C=C(CCCl)CC1=C(O)[SiH2]1   ΔE = -223 kJ/mol
  C=CC(CCl)CC1=C(O)[SiH2]1   ΔE = -221 kJ/mol


**NC1(O)C=NCC1**
  N.O=C1C=NCC1   ΔE = 25 kJ/mol
  N=C1C=NCC1.O   ΔE = 40 kJ/mol
  NC1=CCN=C1.O   ΔE = 37 kJ/mol
  NC1=CN=CC1.O   ΔE = 48 kJ/mol
  N.OC1=CN=CC1   ΔE = 69 kJ/mol
  N[C@]12CCN[C@H]1O2   ΔE = 52 kJ/mol
  N.OC1=CCN=C1   ΔE = 57 kJ/mol
  C=NCCC(=N)O   ΔE = 19 kJ/mol


**FC(F)(Cl)CBr.O=C1C/C1=C\Cl**
  OC1=C([C@H](Cl)[C@H](Br)C(F)(F)Cl)C1   ΔE = -39 kJ/mol
  O=C1C[C@]1(CCl)[C@@H](Br)C(F)(F)Cl   ΔE = -129 kJ/mol


**CCC(C)(CN)C1=CC1**
  C=N.CCC(C)=C1CC1   ΔE = 34 kJ/mol
  CC#CC(C)(CC)CN   ΔE = -92 kJ/mol
  CCC1(C)CNC12CC2   ΔE = -59 kJ/mol
  C=N.CCC(C)C1=CC1   ΔE = 98 kJ/mol